Loss of methanethiol, calculated (electronic energies, gas phase; products apart; closed-shell steps only; from a machine-learned potential)

barrier, reaction energy in kcal/mol
- C=C(F)[C@@H](C)[C@@H](CCl)SC → C=C(F)C(C)/C=C/Cl.CS: 76.2 ± 2.1, 24.1 ± 0.7
- CSC(N)(O)C/N=C/Cl → CS.NC(=O)C/N=C/Cl: 28.4 ± 0.6, -2.0 ± 0.6
- C=CNC(C)(CC)SC → C=CNC(=C)CC.CS: 51.8 ± 0.7, 20.3 ± 0.6
- CSC(N)(O)C/N=C/Cl → CS.N=C(O)C/N=C/Cl: 45.5 ± 0.6, 10.6 ± 0.6
- CSC1(C(N)[SiH3])CCC1 → CS.NC([SiH3])=C1CCC1: 68.9 ± 0.7, 18.5 ± 0.6
- CSSCC(=O)CO → CS.O=C(C=S)CO: 59.2 ± 0.6, 30.9 ± 0.6
- CSC(C)(CS)SC → CS.CS/C(C)=C/S: 62.1 ± 0.6, 21.7 ± 0.6
- C=C(F)[C@@H](C)[C@@H](CCl)SC → C=C(F)/C(C)=C\CCl.CS: 74.8 ± 0.7, 21.9 ± 0.7
- CSC(C)(CS)SC → C=C(CS)SC.CS: 66.7 ± 2.1, 23.2 ± 0.6
- C=CNC(C)(CC)SC → C=C/N=C(/C)CC.CS: 48.5 ± 0.6, 17.7 ± 0.6
- C=C(CC)CC(Cl)SSC → C=C(CC)CC(=S)Cl.CS: 71.1 ± 0.7, 23.8 ± 0.7